Computed reactions, easiest found (gas phase, no zero-point energy; relative to separate molecules; products apart, ions in contact; closed-shell steps only; machine-learned potential)

# CNC#CN(C)CBr
* C=[NH+]/[C-]=C/N(C)CBr, barrier 2.15 ± 0.02 eV   energy change 0.90 ± 0.02 eV  ([1,4] hydrogen shift)
* CN/C=[C-]/[N+](C)=C\Br, barrier 2.17 ± 0.03 eV   energy change 1.18 ± 0.02 eV  ([1,4] hydrogen shift)
* C/N=C\[C]N(C)CBr, barrier 2.95 ± 0.02 eV   energy change 0.42 ± 0.02 eV  ([1,2] hydrogen shift)
# O=C1OCC1c1cccs1
* C=Cc1cccs1.O=C=O, barrier 1.81 ± 0.03 eV   energy change -0.74 ± 0.03 eV  (retro-[2+2] cycloaddition)
* C=O.O=C=Cc1cccs1, barrier 2.35 ± 0.03 eV   energy change 1.50 ± 0.03 eV  (retro-[2+2] cycloaddition)
* O=C=C(CO)c1cccs1, barrier 3.49 ± 0.03 eV   energy change 0.64 ± 0.03 eV
* O=C1OCC=C2C=CC1S2, barrier 3.57 ± 0.09 eV   energy change 1.83 ± 0.03 eV  ([1,5] shift of a group)
# CC(F)(Cl)CN.OC(O)Br
* CC(F)(Cl)C[NH3+].O=CO.[Br-], barrier -0.38 ± 0.03 eV   energy change -1.07 ± 0.03 eV  (loss of bromide)
# C[C@H]1O[C@H]2BO[C@]1(C)C2
* CC(=O)C1(C)CCBO1, barrier 2.67 ± 0.03 eV   energy change -0.63 ± 0.03 eV